Isomers, calculated energies in kcal/mol (gas phase, electronic energies; best shapes found; ±0.6 kcal/mol)

isomer,energy
CCC#C/C(N)=C\CC,0.0
C=CC(N)=C=C(C)CC,0.1
C/C=C(/C)C1=C(N)C1C,12.9
C=C(CC)C1=C(N)C1C,14.5

isomer,energy
CC(C)(Cl)SC(=O)O,0.0
CC(C)(Cl)OC(=O)S,6.9
CC(C)(Cl)OC(O)=S,14.8

isomer,energy
CCC1=CN=CC1,0.0
C/C=N/C#CCC,33.7
C=CNC#CCC,39.0
CCC1=[C-][NH+]=CC1,53.1

isomer,energy
C=C1CC(Cl)CSC1=C,0.0
ClC1CSC2=C(CC2)C1,5.8
CC(Cl)/C=C1/CCC1=S,17.3
C=C(Cl)CC1CCC1=S,20.7
C=CCC1(Cl)CCC1=S,22.2

isomer,energy
CC1=C[C@@H]2C[C@H](Cl)[C@H]1C2,0.0
C=CC(Cl)CCC#CC,37.0
CC1=C=CC[C@H](Cl)[C@H]1C,43.0

isomer,energy
CC(C)=NC(C)C=C=S,0.0
C#CSC(C)(C)/N=C/C,14.0
C#CSC(C)(C)NC=C,20.0

isomer,energy
CC1(O)CN=CN1SS,0.0
CC(=O)CN/C=N/SS,4.5
CC(=O)C/N=C\NSS,10.2
CC1(O)CNC=[N+]1S[S-],11.4

isomer,energy
CCc1cncc(C)n1,0.0
C=CC1C=NCC(C)=N1,32.8
CC1=NC2(C=NC1)CC2,33.1
C=C1CN=CC2(CC2)N1,45.3
C[C@H]1C=N[C@H]2N1C21CC1,62.4
C=C1CNC2N1C21CC1,72.0

isomer,energy
C[C@H]1O[C@@H](Cl)CC1=O,0.0
C[C@H]1O[C@@H](Cl)C=C1O,9.2
C[C@H]1OC=C[C@@]1(O)Cl,10.5
C/C=C(/O)C(Cl)C=O,17.4
C=C/C(O)=C\C(O)Cl,20.6
CCOC(Cl)C=C=O,24.1

isomer,energy
CCC1(S)CCN=C(C)C1,0.0
C=C(C)N(CC)C(=S)CC,12.5
CCC(=S)CCN=C(C)C,16.7
C/C=C(/S)CCN=C(C)C,20.6
C=C(C)N1CCC1(S)CC,27.7